Addition: 10 computed examples (gas phase, electronic energies; relative to separate molecules; closed-shell steps only; machine-learned potential)

(barrier; kJ/mol)
C=C/C=C\CCl.c1cc[nH]c1 | C/C=C/C(CCl)n1cccc1 | 299 ± 3
C=CC.NO | CC(C)ON | 198 ± 1
CN1C=C(F)N1N.SC1=COC1 | CN1C[C@@](F)([C@@H]2OCC2=S)N1N | 59 ± 4
C=C(C)c1ccc(F)cc1.F | C=C(C)C1(F)C=CC(F)=CC1 | 258 ± 3
BC=C=CC=C.Fc1ccsc1 | [BH2-]=C/C(=C\C=C)C1[S+]=CC=C1F | 121 ± 4
C=CC=C.c1ccncc1 | C=C=CCC1C=CN=CC1 | 262 ± 3
C=C(C)/C=C/C.C=CO | C/C=C/C(C)CCC=O | 136 ± 2
C/C=C\OC(F)(F)F.P | CC(P)COC(F)(F)F | 210 ± 9
C=C/C=C/NC(C)=O.S | CC(=O)NC/C=C\CS | 162 ± 3
Br.C=C/C=C/SC | C/C=C/C(Br)SC | 95 ± 2